Isomers, calculated energies in eV (gas phase, no zero-point energy; best shapes found; ±0.03 eV)

C[SiH2]OCC(C)(O)C(C)=C=O  0.00
C[C@]1(C=O)[SiH2]COC[C@@]1(C)O  0.93
C[C@@H]1C(=O)O[C@]1(C)COC[SiH3]  1.23
C[C@@H]1C(=O)O[C@@]1(C)COC[SiH3]  1.25
CC(=C=O)C(C)(O)COC[SiH3]  2.05

---

C/C(=C\Br)O[C@@H](CN)[C@H](C)N  0.00
C/C(=C\Br)O[C-](C[NH3+])C(C)N  2.77
C/C(=C\Br)O[C-](CN)C(C)[NH3+]  2.84

---

N=C=N[C@@]1(F)S[C@@]1(F)[C@@H]1NS1  0.00
N=CN[C@@]1(F)S[C@@]1(F)C1=NS1  0.39
N=C/N=C(\F)S/C(F)=C1\NS1  0.56

---

C[C@H]1O[C@](F)(Br)CP1F  0.00
CP1C[C@@](F)(Br)O[C@H]1F  0.84
CP(C=O)CC(F)(F)Br  1.15
CP(F)(=CF)CC(=O)Br  1.16
CP(Br)(=CF)CC(=O)F  1.27
CP(/C=C(\F)Br)C(O)F  1.69

---

C=NPC#CS  0.00
CN1C2C(=S)P21  0.17
CN1PC1=C=S  0.42
C/N=C1/PC1=S  0.44

---

CBN=C=CC  0.00
CBN=C1CC1  0.71
CBNC1=CC1  0.98
C=C[C]NBC  1.56
C[BH2-][NH+]=C1C=C1  2.44